Easiest reactions found, calculated (gas phase, no zero-point energy; reactants and products apart; closed-shell steps only)

From C#C[C@H](N)C[C@](N)(O)[SiH3]

| product | barrier (kcal/mol) | reaction energy (kcal/mol) | kind |
|---|---|---|---|
| C#CC(N)CC(=O)[SiH3].N | 41.9 ± 0.6 | 10.2 ± 0.6 | loss of ammonia |
| C=C1[SiH2][C@@](N)(O)C[C@H]1N | 53.2 ± 0.7 | -34.0 ± 0.6 |  |
| C#CC(N)CC(=N)[SiH3].O | 54.8 ± 0.6 | 11.8 ± 0.6 | loss of water |
| C=C1O[C@](N)([SiH3])C[C@H]1N | 58.4 ± 0.7 | -30.0 ± 0.6 |  |
| N[C@H]1C=CO[C@](N)([SiH3])C1 | 80.0 ± 0.6 | -25.6 ± 0.7 |  |
| C=C1N[C@@](O)([SiH3])C[C@H]1N | 80.8 ± 2.1 | -29.6 ± 0.6 |  |

---

From CC/C=C\CCCC

| product | barrier (kcal/mol) | reaction energy (kcal/mol) | kind |
|---|---|---|---|
| C=CC.C=CCCC | 60.3 ± 0.3 | 23.8 ± 0.3 | loss of propene |

---

From C=C(N)/N=C(\C)C(C)C

| product | barrier (kcal/mol) | reaction energy (kcal/mol) | kind |
|---|---|---|---|
| CC(C)C1(C)CC(N)=N1 | 34.6 ± 0.6 | -2.2 ± 0.6 | ring closure (ring of 4) |
| C=C(/N=C(\C)N)C(C)C | 34.9 ± 0.6 | -6.4 ± 0.6 | [1,5] hydrogen shift |
| C=C([NH3+])[N-]C(=C)C(C)C | 46.9 ± 0.6 | 43.6 ± 0.6 | [1,5] hydrogen shift |
| C=C([NH-])/[NH+]=C(\C)C(C)C | 51.7 ± 0.6 | 38.5 ± 0.6 | [1,3] hydrogen shift |
| C/C(N)=N\[C@]1(C)C[C@@H]1C | 59.4 ± 0.6 | 4.0 ± 0.6 |  |
| CC(C)C1CCC(N)=N1 | 74.1 ± 2.1 | -22.1 ± 0.6 |  |
| [CH-]=C([NH3+])/N=C(\C)C(C)C | 75.2 ± 0.6 | 67.8 ± 0.6 | [1,3] hydrogen shift |
| C/C=C(C)\N=C(\N)CC | 81.2 ± 2.1 | -6.2 ± 0.6 | [1,5] shift of a group |

---

From NC(=O)CC(=S)OCF

| product | barrier (kcal/mol) | reaction energy (kcal/mol) | kind |
|---|---|---|---|
| N=C(O)CC(=S)OCF | 48.3 ± 0.6 | 12.6 ± 0.6 | [1,3] hydrogen shift |
| C=C(S)OCF.N=C=O | 49.9 ± 0.6 | 29.6 ± 0.6 | loss of isocyanic acid |
| N/C(O)=C\C(=S)OCF | 54.8 ± 0.6 | 7.3 ± 0.6 | [1,3] hydrogen shift |
| NC(=O)/C=C(\S)OCF | 59.5 ± 0.6 | 10.1 ± 0.6 | [1,3] hydrogen shift |
| NC(=O)CC=S.O=CF | 73.0 ± 0.7 | 9.6 ± 0.6 |  |
| NC(=O)C=C=S.OCF | 74.9 ± 0.6 | 29.2 ± 0.6 |  |
| O=C1CC(OCF)SN1 | 86.9 ± 2.1 | 12.3 ± 0.6 |  |

---

From C[C@H]1C(=O)[C@@H]2O[C@H]1[C@H]2O

| product | barrier (kcal/mol) | reaction energy (kcal/mol) | kind |
|---|---|---|---|
| CC(/C=C/O)C(=O)C=O | 44.4 ± 0.4 | -11.1 ± 0.4 |  |
| C[C@H]1C([O-])=C[OH+][C@H]1C=O | 49.5 ± 0.4 | 39.9 ± 0.4 |  |
| CC1=C[C@@H](O)[C@@H](O)C1=O | 60.8 ± 0.4 | -29.4 ± 0.4 |  |
| C[C@H]1C(O)=C2O[C@H]1[C@H]2O | 86.8 ± 0.4 | 66.9 ± 0.4 | [1,3] hydrogen shift |

---

From CC(C)=NO.Cl/C=C1/CN1

| product | barrier (kcal/mol) | reaction energy (kcal/mol) | kind |
|---|---|---|---|
| CC(C)(N=O)C1(CCl)CN1 | 36.2 ± 0.7 | -18.1 ± 0.7 | addition |